Computed reactant, transition state and product (gas phase, no zero-point energy; machine-learned potential, ±0.03 eV)

NOC(O)S → NOC=S.O (loss of water)

10
reactant, positions in Å
N 0.991 -0.933 0.691
O -0.291 -1.099 0.065
C -0.784 0.177 -0.260
O -0.758 1.056 0.792
S 0.182 0.779 -1.713
H 0.977 -1.640 1.416
H 1.665 -1.234 -0.006
H -1.816 0.015 -0.551
H 0.149 1.020 1.129
H -0.181 2.056 -1.564

10
transition state, 1.64 eV above the reactant
N 1.009 -0.767 0.676
O -0.338 -1.063 0.246
C -0.817 0.019 -0.464
O -0.665 1.268 0.429
S 0.073 0.633 -1.878
H 1.222 -1.580 1.240
H 1.570 -0.818 -0.174
H -1.881 -0.149 -0.582
H 0.061 0.984 1.026
H -0.102 1.670 -0.521

10
product, +0.05 eV relative to the reactant
N 0.695 -0.607 0.498
O -0.534 -1.142 -0.011
C -0.792 -0.844 -1.276
O -0.146 2.070 1.621
S 0.165 -0.068 -2.327
H 0.996 -1.350 1.121
H 1.329 -0.581 -0.305
H -1.778 -1.226 -1.515
H 0.175 1.234 1.263
H 0.024 2.711 0.930

Bond lengths, start to saddle to product (Å; atoms in order): C3–O4 1.37, 1.54, 4.16; S5–H10 1.34, 1.72, 4.28; O4–H10 2.62, 1.18, 0.96


C=C(O)C(=N)OC(O)O → C=C(O)C(N)=O.O=CO (loss of formic acid)

16
reactant, positions in Å
C -0.724 -1.827 -1.552
C -0.519 -1.665 -0.246
O -0.643 -2.719 0.622
C -0.037 -0.394 0.349
N 0.462 -0.268 1.518
O -0.166 0.649 -0.475
C 0.179 1.943 0.092
O -0.092 2.876 -0.856
O 1.508 1.983 0.425
H -1.047 -2.782 -1.934
H -0.550 -1.006 -2.226
H -1.116 -2.429 1.406
H 0.519 -1.171 1.977
H -0.482 2.094 0.943
H 0.657 2.891 -1.461
H 1.620 1.314 1.118

16
transition state, 0.49 eV above the reactant
C -0.959 -1.892 -1.493
C -0.548 -1.686 -0.245
O -0.459 -2.717 0.657
C -0.046 -0.366 0.217
N 0.656 -0.249 1.310
O -0.331 0.654 -0.511
C 0.219 2.161 0.121
O 0.205 2.963 -0.950
O 1.359 1.952 0.685
H -1.288 -2.870 -1.806
H -0.944 -1.073 -2.193
H -0.829 -2.434 1.498
H 0.927 -1.117 1.746
H -0.667 2.327 0.731
H 1.098 2.941 -1.315
H 1.178 0.899 1.248

16
product, -0.80 eV relative to the reactant
C -1.650 -2.407 -1.126
C -0.899 -2.027 -0.098
O -0.498 -2.925 0.863
C -0.364 -0.629 -0.002
N 0.670 -0.477 0.862
O -0.855 0.291 -0.636
C 0.868 2.853 -0.155
O 1.004 4.116 -0.559
O 1.614 2.321 0.630
H -2.015 -3.421 -1.196
H -1.882 -1.689 -1.895
H -0.539 -2.495 1.722
H 1.200 -1.287 1.127
H 0.013 2.358 -0.617
H 1.780 4.477 -0.110
H 1.122 0.430 0.887

Changing bonds at start, saddle and product (Å; atoms numbered as listed): O6–C7 1.45, 1.72, 3.13; O9–H16 0.97, 1.21, 1.97; N5–H16 2.00, 1.26, 1.01


[BH3-]O/C(CC#CC)=[O+]/C(C)=O → B.C=C=C(C)C(C)=O.O=C=O

22
reactant, positions in Å
C -0.191 0.107 1.809
C -1.163 -0.360 0.757
O -2.360 -0.355 0.985
O -0.733 -0.708 -0.453
C 0.518 -1.311 -0.640
O 1.052 -1.936 0.219
C 0.962 -1.083 -2.042
C 0.867 0.947 1.259
C 1.721 1.641 0.765
C 2.762 2.483 0.185
H 0.233 -0.780 2.281
H -0.782 0.638 2.552
H 0.166 -1.380 -2.721
H 1.868 -1.647 -2.234
H 1.137 -0.019 -2.183
H 2.399 2.970 -0.720
H 3.062 3.257 0.888
H 3.639 1.893 -0.068
B -3.497 -0.920 -0.102
H -3.103 -2.024 -0.372
H -4.498 -0.867 0.548
H -3.428 -0.131 -1.007

22
transition state, 1.92 eV above the reactant
C -0.654 0.919 1.623
C -1.487 -0.089 0.649
O -2.365 -0.678 1.305
O -1.156 -0.114 -0.526
C 1.194 -0.411 -0.856
O 1.418 -1.521 -0.557
C 0.933 0.213 -2.189
C 0.633 0.967 1.044
C 1.632 0.770 0.315
C 3.065 1.135 0.142
H -0.663 0.502 2.625
H -1.176 1.874 1.575
H 0.228 -0.431 -2.708
H 1.878 0.241 -2.732
H 0.521 1.208 -2.080
H 3.237 1.520 -0.862
H 3.352 1.889 0.867
H 3.679 0.246 0.280
B -3.288 -1.805 0.547
H -2.491 -2.593 0.096
H -3.961 -2.233 1.447
H -3.901 -1.199 -0.298

22
product, 0.00 eV relative to the reactant
C -0.109 1.221 2.148
C -2.269 -0.408 0.184
O -2.201 -1.401 0.789
O -2.379 0.586 -0.396
C 1.206 -0.014 -0.932
O 0.228 -0.728 -0.856
C 2.216 -0.189 -2.036
C 0.676 1.156 1.109
C 1.468 1.077 0.062
C 2.612 2.038 -0.142
H 0.122 0.675 3.052
H -1.009 1.821 2.124
H 1.913 -1.019 -2.665
H 3.206 -0.378 -1.620
H 2.286 0.720 -2.634
H 2.517 2.560 -1.093
H 2.626 2.779 0.653
H 3.569 1.519 -0.142
B -3.979 -2.879 0.533
H -3.284 -3.751 0.130
H -4.269 -2.828 1.683
H -4.512 -2.146 -0.239

Bond lengths, start to saddle to product (Å; atoms in order): C1–C2 1.51, 1.63, 3.34; O3–B19 1.67, 1.64, 2.33; O4–C5 1.40, 2.39, 3.68; C5–C9 3.48, 1.72, 1.50